Lowest calculated barriers found (electronic energies, gas phase; reactants and products apart; closed-shell steps only; from a machine-learned potential)

reaction, barrier, reaction energy (kcal/mol)
C/C(=C1/CSN1)C(Cl)CN>>C/C(=C1/CSN1)[C-](Cl)C[NH3+]  65.0 ± 0.7  +60.9 ± 0.7
C/C(=C1/CSN1)C(Cl)CN>>C[C@@]1([C@@H](Cl)CN)[C@H]2CSN21  69.1 ± 0.7  +11.7 ± 0.7
C/C=C1\NSC(=S)[SiH2]1>>CC1SC(=S)[SiH2]C1=N  47.4 ± 0.6  -13.1 ± 0.6
B/C=C(C)\C(Cl)=C(\N)O>>B[C@@H]1C(C)=C(Cl)[C@@]1(N)O  25.6 ± 0.7  +19.3 ± 0.6
N/C=C\C[SiH2]Cl>>C1=CN[SiH2]C1.Cl  23.5 ± 0.4  +21.1 ± 0.4
N/C=C\C[SiH2]Cl>>C=CC(N)[SiH2]Cl  44.5 ± 0.4  +9.5 ± 0.4
N/C=C\C[SiH2]Cl>>Cl[SiH]1CC=CN1.[H][H]  45.3 ± 0.5  -2.9 ± 0.4
N/C=C\C[SiH2]Cl>>C=CC=N.[SiH3]Cl  59.9 ± 0.4  +31.1 ± 0.4
N/C=C\C[SiH2]Cl>>C/C=C\N[SiH2]Cl  60.6 ± 0.4  -14.1 ± 0.4
N/C=C\C[SiH2]Cl>>C=CC[NH2+][SiH-]Cl  61.0 ± 0.4  +23.9 ± 0.4
N/C=C\C[SiH2]Cl>>N=CCC[SiH2]Cl  71.2 ± 0.4  -3.1 ± 0.4
N/C=C\C[SiH2]Cl>>N=C/C=C\[SiH2]Cl.[H][H]  71.4 ± 0.4  +35.6 ± 0.4
O=C(Cl)/N=C/Cl>>O=C=NC(Cl)Cl  30.0 ± 0.5  -6.0 ± 0.4
O=C(Cl)/N=C/Cl>>OC1(Cl)N=C1Cl  71.4 ± 0.4  +36.2 ± 0.4
N=CC(Br)C(N)=S>>N=C1S[C@@H](N)[C@@H]1Br  34.7 ± 0.5  +6.0 ± 0.5
N=CC(Br)C(N)=S>>N=CC(Br)C(=N)S  40.3 ± 0.5  +12.3 ± 0.5
N=CC(Br)C(N)=S>>N=C1S[C@@H](N)[C@H]1Br  41.9 ± 0.5  +7.6 ± 0.5
N=CC(Br)C(N)=S>>N=C/C(Br)=C(/N)S  52.0 ± 0.5  +6.9 ± 0.5
N=CC(Br)C(N)=S>>NC1=C(Br)C(N)S1  52.6 ± 0.6  +12.2 ± 0.5
N=CC(Br)C(N)=S>>N=C1SNCC1Br  87.0 ± 0.6  +6.3 ± 0.5
N=CC(Br)C(N)=S>>N=C=S.N=CCBr  89.0 ± 0.6  +16.0 ± 0.5
NCOC(F)CCl>>C=N.OC(F)CCl  48.0 ± 0.5  +18.0 ± 0.5
NCOC(F)CCl>>NCF.O=CCCl  48.5 ± 0.5  +13.1 ± 0.5
NCOC(F)CCl>>F.NCO/C=C\Cl  55.2 ± 0.5  +20.8 ± 0.5
NCOC(F)CCl>>NCOC(Cl)CF  56.5 ± 0.5  +5.3 ± 0.5
NCOC(F)CCl>>CN.O=C(F)CCl  58.7 ± 0.5  +4.7 ± 0.5
NCOC(F)CCl>>NCOCC(F)Cl  74.3 ± 0.6  +8.4 ± 0.5
NCOC(F)CCl>>C=C(F)OCN.Cl  77.0 ± 0.5  +21.1 ± 0.5
CC#CCCCC(C)C>>C/C=C1\CC1CC(C)C  106.0 ± 0.4  +6.1 ± 0.4
CSC[Si]1(C)CCN1>>C=C.CSC[Si](C)=N  53.7 ± 0.6  +42.9 ± 0.6
CSC[Si]1(C)CCN1>>CS[CH-][Si]1(C)CC[NH2+]1  59.1 ± 0.6  +34.5 ± 0.6
CSC[Si]1(C)CCN1>>CS[Si]1(C)CCCN1  62.4 ± 0.6  -34.0 ± 0.6
CSC[Si]1(C)CCN1>>CSC[Si]1(C)[CH-]C[NH2+]1  76.3 ± 0.6  +51.3 ± 0.6
CSC[Si]1(C)CCN1>>C=[Si](CSC)NCC  81.3 ± 0.6  +28.5 ± 0.6
C=C1C/C1=C/C.O=C=CP(O)S>>CC1O/C(=C\P(O)S)CC2=C1C2  25.3 ± 0.8  -10.5 ± 0.9
C=C1C/C1=C/C.O=C=CP(O)S>>C=CC1(/C(O)=C/P(O)S)CC1=C  26.3 ± 0.8  -25.0 ± 0.8
C=C1C/C1=C/C.O=C=CP(O)S>>C[C@@H]1C2=C(CC(=O)[C@@H]1P(O)S)C2  31.6 ± 0.8  -30.1 ± 0.8
C=C1C/C1=C/C.O=C=CP(O)S>>C=C1C=C1C(C)/C(O)=C/P(O)S  38.1 ± 0.9  -11.6 ± 0.8
C=C1C/C1=C/C.O=C=CP(O)S>>CCC1=C(CC(=C=O)P(O)S)C1  43.4 ± 0.9  -20.1 ± 0.8
C=C1C/C1=C/C.O=C=CP(O)S>>C=C1C[C@@H]1[C@H](C)OP(S)C=C=O  45.8 ± 0.8  -24.5 ± 0.8
C=C1C/C1=C/C.O=C=CP(O)S>>C=C1CC1(CC)SP(O)C=C=O  46.0 ± 2.2  -32.8 ± 0.8
C=C1C/C1=C/C.O=C=CP(O)S>>C/C=C1C=C/1CC(=O)CP(O)S  48.2 ± 0.8  -20.1 ± 0.8
C=C=CC(C=C)(CC)N=N>>C=C/C=C(/C=C)CC.N#N  10.8 ± 0.7  -74.3 ± 0.7
C=C=CC(C=C)(CC)N=N>>C=C=C/C(=C\C)CC.N#N  10.9 ± 0.7  -60.5 ± 0.7
C=C=CC(C=C)(CC)N=N>>C=C/C=C(\C=C)CC.N#N  11.3 ± 0.7  -73.3 ± 0.7
C=C=CC(C=C)(CC)N=N>>C=C.C=C=C/C(=C/C)N=N  59.8 ± 0.7  +18.5 ± 0.7
CP1=NC=[NH+]C=1[O-].N=CC1(O)CC1>>CP1=NC=NC=1OC(N)C1(O)CC1  17.1 ± 0.9  -5.3 ± 0.9